Loss of propene: 6 computed examples (electronic energies, gas phase; products apart; closed-shell steps only; from a machine-learned potential, ±0.6 kcal/mol)

reaction energy, barrier in kcal/mol
- C=CCC(S)CC → C=CC.CCC=S: 21.9, 41.5
- C=C(CO)P(C)CCC → C/P=C(\C)CO.C=CC: 24.9, 49.9
- C=CCC(C)(F)CP → C/C(F)=C\P.C=CC: 25.6, 60.8
- C=CC[C@@H]([SiH3])[C@H](C)F → C=CC.CC(F)C=[SiH2]: 39.1, 63.9
- C=CCC(C)(F)CP → C=C(F)CP.C=CC: 26.3, 65.9
- COC(C)(CS)C(C)C → C=CC.C[OH+][C-](C)CS: 100.7, 102.5